Calculated relative energies of isomers, kcal/mol (electronic energies, gas phase; best shapes found; from a machine-learned potential, ±0.6 kcal/mol)

| isomer | energy |
|---|---|
| O=C1[SiH2]C=C1O | 0 |
| O=C1C[SiH2]C1=O | 6 |
| O=CC(=[OH+])C=[SiH-] | 25 |
| C=C(O)C1=[SiH]O1 | 27 |
| OC1=C[SiH]=C1O | 52 |

| isomer | energy |
|---|---|
| C/C=C1\CNCC1=N | 0 |
| C/C=C1/CNCC1=N | 1 |
| C=N/C=C(N)/C=C/C | 6 |
| C=NCC(=N)/C=C/C | 11 |
| CC=C=C1CNCN1 | 23 |
| C=NCC(N)=C=CC | 30 |
| C=NCC(C)C#CN | 34 |